Lowest calculated barriers found (electronic energies, gas phase; reactants and products apart; machine-learned potential)

reactant: CC(C)(C)C1CS1.CN
product: CNCC(S)C(C)(C)C
barrier: 45.8 ± 0.6 kcal/mol
reaction energy: -13.4 ± 0.6 kcal/mol

reactant: C[C@]1(O)N[C@H]1N
product: CC(N)(O)C=N
barrier: 38.3 ± 0.5 kcal/mol
reaction energy: -16.3 ± 0.4 kcal/mol

reactant: C[C@]1(O)N[C@H]1N
product: CC(=O)C(N)N
barrier: 39.1 ± 0.4 kcal/mol
reaction energy: -19.4 ± 0.4 kcal/mol

reactant: C[C@]1(O)N[C@H]1N
product: C[C]O.N=CN
barrier: 54.1 ± 0.4 kcal/mol
reaction energy: +46.5 ± 0.4 kcal/mol

reactant: C/C=C1\N=C(S)C(C)ON1
product: C/C=C1/NOC(C)C(=S)N1
barrier: 27.4 ± 0.7 kcal/mol
reaction energy: -8.7 ± 0.7 kcal/mol

reactant: C/C=C1\N=C(S)C(C)ON1
product: CCC(=N)/N=C(/S)C(C)=O
barrier: 40.1 ± 0.7 kcal/mol
reaction energy: -36.9 ± 0.7 kcal/mol

reactant: C/C=C1\N=C(S)C(C)ON1
product: C[C@H]1O[C@@H](C)C(=N)N=C1S
barrier: 48.1 ± 2.1 kcal/mol
reaction energy: -40.5 ± 0.7 kcal/mol

reactant: C/C=C1\N=C(S)C(C)ON1
product: C/C=C1\[N-]C(S)=C(C)O[NH2+]1
barrier: 60.5 ± 0.8 kcal/mol
reaction energy: +43.0 ± 0.7 kcal/mol

reactant: C/C=C1\N=C(S)C(C)ON1
product: CCC1=N[C@]2(S)C[C@@H]2ON1
barrier: 80.9 ± 2.1 kcal/mol
reaction energy: +15.1 ± 0.7 kcal/mol

reactant: C/C=C1\N=C(S)C(C)ON1
product: CCC1=NOC(C)C(S)=N1
barrier: 89.0 ± 0.8 kcal/mol
reaction energy: -12.1 ± 0.7 kcal/mol

reactant: O=C(O)CC1CS1.Oc1ccccc1
product: O=C1C=CC=C[C@H]1C(O)(O)C[C@H]1CS1
barrier: 33.9 ± 1.0 kcal/mol
reaction energy: +16.8 ± 1.0 kcal/mol

reactant: O=C(O)CC1CS1.Oc1ccccc1
product: O[C@]1(C[C@@H]2CS2)O[C@@]2(O)C=C[C@@H]1C=C2
barrier: 49.9 ± 1.0 kcal/mol
reaction energy: +33.0 ± 1.0 kcal/mol

reactant: O=C(O)CC1CS1.Oc1ccccc1
product: O=C(C[C@H]1CS1)O[C@H]1CC=CC=C1O
barrier: 54.6 ± 1.0 kcal/mol
reaction energy: +14.9 ± 1.0 kcal/mol

reactant: O=C(O)CC1CS1.Oc1ccccc1
product: O=C(O)[C@@H]([C@H]1C=CCC=C1O)[C@@H]1CS1
barrier: 73.7 ± 1.0 kcal/mol
reaction energy: +10.8 ± 1.0 kcal/mol

reactant: O=C(O)CC1CS1.Oc1ccccc1
product: O=C(O)C[C@H]1S[C@H]1[C@@H]1C=CCC=C1O
barrier: 76.8 ± 1.0 kcal/mol
reaction energy: +8.6 ± 1.0 kcal/mol

reactant: C[C@H]1O[C@]1(C=O)CN
product: C=CO/C(=C\O)CN
barrier: 43.0 ± 0.6 kcal/mol
reaction energy: +8.3 ± 0.6 kcal/mol

reactant: C[C@H]1O[C@]1(C=O)CN
product: CC1OC=C(CN)O1
barrier: 46.5 ± 0.6 kcal/mol
reaction energy: -7.0 ± 0.6 kcal/mol

reactant: C[C@H]1O[C@]1(C=O)CN
product: CC(O)/C(C=O)=C\N
barrier: 63.1 ± 0.6 kcal/mol
reaction energy: -24.0 ± 0.6 kcal/mol

reactant: C[C@H]1O[C@]1(C=O)CN
product: C=CC(O)(C=O)CN
barrier: 66.6 ± 0.6 kcal/mol
reaction energy: -9.4 ± 0.6 kcal/mol

reactant: C=COC.NC1CS1
product: CO[C@H]1C[C@H](N)CS1
barrier: 31.6 ± 0.6 kcal/mol
reaction energy: -37.5 ± 0.6 kcal/mol

reactant: C=COC.NC1CS1
product: COC(C)SCC=N
barrier: 32.5 ± 0.6 kcal/mol
reaction energy: -22.1 ± 0.6 kcal/mol

reactant: C=COC.NC1CS1
product: CO/C=C/C(N)CS
barrier: 39.8 ± 0.6 kcal/mol
reaction energy: -18.4 ± 0.6 kcal/mol